Isomers by computed energy, kcal/mol (gas phase, no zero-point energy; best shapes found; machine-learned potential)

C=CBC(C)=O  0.0
CC(=O)B1CC1  11.4 ± 0.4
C=C(O)B1CC1  14.8 ± 0.4
C=C/B=C(\C)O  31.9 ± 0.4
CC1=BCCO1  48.3 ± 2.0

CC[C@H](C)[C@@](N)(F)[C@H](O)F  0.0
CC[C@H](C)N[C@@H](F)[C@H](O)F  8.5 ± 0.7
CC[C@H](C)[C@@H](NF)[C@H](O)F  55.3 ± 0.7

C/N=C(\C)CC(Cl)C=N  0.0
C=C(CC(Cl)C=N)NC  3.0 ± 0.7
C=NC(=C)CC(Cl)CN  6.5 ± 0.7
C=C1CC(Cl)CNN1C  14.9 ± 0.7
CN1N2C[C@H](Cl)C[C@@]12C  16.5 ± 0.7
C=NN(C)C(=C)CCCl  25.9 ± 0.7
[CH2-][N+]1=C(C)CC(Cl)CN1  42.4 ± 0.7

CC(=O)/N=C(\N)CC=O  0.0
CC(=O)OC(C)N=C=N  8.7 ± 0.6
CC(=O)OC1CC(=N)N1  11.8 ± 0.6
CC(=O)OC1CC(N)=N1  14.5 ± 0.6
C=C(N)/N=C/OC(C)=O  15.8 ± 0.7
CC(=O)OC1(N)CC=N1  24.9 ± 0.6

CC1(C)SCN=C1N  0.0
CC/N=C(/N)C(C)=S  20.9 ± 0.6
C=NC1(N)SC1(C)C  27.2 ± 0.6

C=CC(=O)CCSC(C)=O  0.0
C=C1C(=O)CCSC1(C)O  1.8 ± 0.7
C/C(O)=C(\C)C(=O)CC=S  5.7 ± 0.7
C=C(C(C)=O)C(=O)CCS  7.5 ± 0.7
C=C1C(O)=CCSC1(C)O  9.6 ± 0.7
C/C(O)=C(/C)C(=O)CC=S  13.9 ± 0.7
C=C(O)C(=C)C(=O)CCS  18.8 ± 0.7
C=CC(=O)C(=C)C(C)(O)S  19.9 ± 0.7

Cc1cccc([O-])c1  0.0
[CH2-]c1cccc(O)c1  31.2 ± 0.3
Cc1[c-]c(O)ccc1  37.0 ± 0.3
Cc1cc[c-]c(O)c1  38.3 ± 0.3
Cc1c[c-]cc(O)c1  48.9 ± 0.3
Cc1[c-]ccc(O)c1  50.7 ± 0.3

C/C=C1\ON=C1C(C)S  0.0
CC#C/C(=N\O)C(C)S  1.4 ± 0.6
C#C/C(=N\OC)C(C)S  15.5 ± 0.6
CC=C=C(N=O)C(C)S  16.8 ± 0.6
CC(S)/C(=N/O)C1=CC1  22.4 ± 0.6

C#CCC(=O)N(O)CN=C  0.0
C#C/C=C1\OCNCN1O  5.8 ± 0.7
C#C/C=C(\O)N(O)CN=C  13.8 ± 0.7

CC1=NC2(C)CCN1O2  0.0
C=CC1(C)NC(C)=NO1  2.6 ± 0.6
C=C/C(C)=N/C(C)=N\O  10.0 ± 0.6
CC1=CCC(C)(N=O)N1  12.7 ± 0.6
C=CC(=C)N/C(C)=N\O  16.8 ± 0.6
C=C/C(C)=[NH+]/C(C)=N\[O-]  33.6 ± 0.6
C=CC(C)/N=C(/C)N=O  37.0 ± 2.1